Calculated reactions (gas phase, electronic energies; relative to the pair in contact; machine-learned potential, ±1.1 kcal/mol)

O=C1C=[C:1](OC(F)(F)F)C(=O)O1.[O-][N+]([O-])=[CH2:2]>>O=C1OC([O-])=C[C:1]1(OC(F)(F)F)[CH2:2][N+](=O)[O-]
formed C1–C2
barrier 1.6 kcal/mol, energy change -27.4 kcal/mol

C=[N+]([O-])[O-:2].O=C1C=[C:1](OC(F)(F)F)C(=O)O1>>C=[N+]([O-])[O:2][C:1]1(OC(F)(F)F)C=C([O-])OC1=O
formed C1–O2
barrier 5.5 kcal/mol, energy change -2.7 kcal/mol

C=[N+]([O-])[O-:2].O=C1OC(=O)[CH:1]=C1OC(F)(F)F>>C=[N+]([O-])[O:2][CH:1]1C(=O)OC([O-])=C1OC(F)(F)F
formed C1–O2
barrier 7.7 kcal/mol, energy change +1.2 kcal/mol